Computed reactions, easiest found (gas phase, electronic energies; products apart; closed-shell steps only)

reaction, barrier, reaction energy (kcal/mol)
CC[C@]1(C)COC[C@H]1O[SiH3]>>CCC1(C)C=COC1.O[SiH3],72.1 ± 0.7,10.2 ± 0.7
CC[C@]1(C)COC[C@H]1O[SiH3]>>CC[C@]1(C)CO[SiH2]O[C@@H]1C,75.7 ± 0.7,-46.2 ± 0.7
CC[C@]1(C)COC[C@H]1O[SiH3]>>CCC(C)(C)C(C=O)O[SiH3],87.4 ± 2.1,-2.3 ± 0.7
CC[C@]1(C)COC[C@H]1O[SiH3]>>CC[C@](C)(C=O)[C@@H](C)O[SiH3],89.4 ± 2.1,-3.8 ± 0.7
CC[C@]1(C)COC[C@H]1O[SiH3]>>C=C(O[SiH3])C(C)(CC)CO,89.9 ± 0.7,4.7 ± 0.7